Computed reactant, transition state and product (gas phase, no zero-point energy; machine-learned potential, ±0.03 eV)

C=NCCC(C)(C)O → CC1(C)CCNCO1

21
reactant, positions in Å
C 1.405 -1.209 -2.633
N 0.576 -0.908 -1.723
C 0.973 -1.161 -0.344
C 0.818 0.092 0.511
C -0.583 0.715 0.528
C -1.654 -0.310 0.888
C -0.606 1.865 1.519
O -0.881 1.297 -0.737
H 2.382 -1.649 -2.417
H 1.144 -1.027 -3.669
H 2.006 -1.526 -0.290
H 0.323 -1.949 0.039
H 1.104 -0.166 1.534
H 1.516 0.856 0.161
H -1.747 -1.066 0.109
H -2.615 0.191 0.984
H -1.424 -0.808 1.832
H 0.178 2.583 1.280
H -0.458 1.505 2.537
H -1.567 2.373 1.462
H -0.684 0.622 -1.402

21
transition state, 2.33 eV above the reactant
C 1.075 -0.174 -2.270
N 0.363 -1.097 -1.715
C 0.738 -1.583 -0.379
C 0.774 -0.381 0.568
C -0.441 0.576 0.413
C -1.684 -0.091 1.015
C -0.129 1.844 1.211
O -0.678 0.878 -0.913
H 2.114 -0.056 -1.993
H 0.646 0.415 -3.061
H 1.706 -2.078 -0.448
H -0.005 -2.319 -0.086
H 0.864 -0.742 1.595
H 1.677 0.195 0.341
H -1.917 -1.021 0.491
H -2.535 0.577 0.891
H -1.558 -0.313 2.077
H 0.737 2.344 0.777
H 0.074 1.635 2.264
H -0.981 2.520 1.143
H -0.632 -0.810 -1.752

21
product, -0.17 eV relative to the reactant
C 0.371 0.185 -1.895
N 0.241 -1.229 -1.708
C 0.716 -1.652 -0.380
C 0.900 -0.458 0.558
C -0.222 0.569 0.413
C -1.559 -0.003 0.868
C 0.104 1.824 1.202
O -0.366 0.970 -0.964
H 1.432 0.443 -1.845
H -0.011 0.466 -2.872
H 1.662 -2.186 -0.480
H -0.002 -2.355 0.039
H 0.947 -0.796 1.594
H 1.851 0.035 0.348
H -1.807 -0.912 0.321
H -2.345 0.727 0.683
H -1.538 -0.234 1.934
H 1.048 2.247 0.861
H 0.181 1.601 2.267
H -0.678 2.568 1.056
H -0.725 -1.490 -1.835

Bond lengths, start to saddle to product (Å; atoms in order): O8–H21 0.97, 1.88, 2.63; C1–O8 3.88, 2.45, 1.42; N2–H21 2.01, 1.04, 1.01


CB(C)P(O)#CC=O → CB(C)P(O)C=C=O ([1,2] hydrogen shift)

16
reactant, positions in Å
C -1.808 -1.058 -0.095
B -0.398 -0.767 -0.670
C 0.249 -1.472 -1.893
P 0.611 0.584 0.225
O 2.072 0.650 -0.482
C 0.074 1.395 1.476
C 0.524 2.413 2.375
O 1.115 2.224 3.425
H -1.692 -1.921 0.574
H -2.509 -1.366 -0.870
H -2.225 -0.252 0.502
H -0.221 -2.425 -2.126
H 0.082 -0.814 -2.756
H 1.329 -1.591 -1.817
H 2.671 1.244 -0.017
H 0.235 3.436 2.066

16
transition state, 0.65 eV above the reactant
C -1.893 -0.687 -0.196
B -0.433 -0.460 -0.686
C 0.316 -1.422 -1.657
P 0.440 1.170 -0.197
O 2.013 0.991 -0.639
C 0.230 1.057 1.478
C 0.732 1.402 2.667
O 1.150 1.207 3.775
H -1.849 -1.479 0.560
H -2.524 -1.074 -0.999
H -2.370 0.173 0.265
H -0.110 -2.424 -1.663
H 0.191 -1.015 -2.668
H 1.391 -1.471 -1.485
H 2.401 1.830 -0.895
H 0.423 2.480 2.256

16
product, -1.71 eV relative to the reactant
C -1.657 -0.787 0.122
B -0.282 -0.393 -0.513
C 0.600 -1.413 -1.299
P 0.256 1.439 -0.484
O 1.875 1.334 -0.818
C 0.138 1.883 1.259
C 0.203 0.908 2.140
O 0.245 0.002 2.864
H -1.434 -1.401 1.003
H -2.233 -1.429 -0.547
H -2.279 0.042 0.452
H 0.270 -2.446 -1.195
H 0.559 -1.155 -2.364
H 1.654 -1.330 -1.028
H 2.169 2.125 -1.272
H 0.025 2.900 1.594

Changing bonds at start, saddle and product (Å; atoms numbered as listed): C7–H16 1.11, 1.19, 2.07; C6–H16 2.13, 1.63, 1.08


OB(O)N1CC1C1CC1 → OB(O)[NH+]1[CH-]C1C1CC1 ([1,2] hydrogen shift)

19
reactant, positions in Å
C 0.199 1.654 0.687
N 0.456 1.050 -0.609
C -0.201 0.247 0.395
B -0.088 1.439 -1.870
O 0.093 2.695 -2.391
O -0.773 0.515 -2.606
C 0.543 -0.906 0.961
C -0.191 -1.870 1.849
C 0.213 -2.282 0.460
H -0.577 2.407 0.757
H 1.069 1.824 1.309
H -1.263 0.070 0.246
H 0.619 3.254 -1.820
H -1.014 0.863 -3.467
H 1.580 -0.706 1.194
H -1.238 -1.679 2.031
H 0.343 -2.300 2.683
H -0.561 -2.359 -0.289
H 1.021 -2.988 0.356

19
transition state, 2.87 eV above the reactant
C -0.103 1.556 0.995
N 0.544 1.012 -0.570
C -0.177 0.187 0.409
B -0.174 1.615 -1.686
O 0.312 2.714 -2.331
O -1.326 1.040 -2.121
C 0.609 -0.923 1.010
C -0.137 -1.985 1.765
C 0.478 -2.301 0.430
H -0.992 2.134 0.721
H 1.034 1.727 0.225
H -1.142 -0.123 0.021
H 1.139 3.035 -1.971
H -1.691 1.506 -2.877
H 1.575 -0.629 1.395
H -1.212 -1.897 1.815
H 0.326 -2.393 2.650
H -0.189 -2.422 -0.412
H 1.354 -2.930 0.411

19
product, 2.24 eV relative to the reactant
C -0.250 1.606 1.047
N 0.369 1.101 -0.443
C -0.318 0.218 0.539
B -0.277 1.645 -1.625
O 0.369 2.495 -2.471
O -1.558 1.278 -1.875
C 0.558 -0.826 1.135
C -0.099 -2.065 1.673
C 0.731 -2.142 0.424
H -1.170 2.111 0.721
H 1.372 1.101 -0.365
H -1.226 -0.187 0.097
H 1.227 2.790 -2.171
H -1.929 1.758 -2.618
H 1.397 -0.434 1.694
H -1.171 -2.139 1.565
H 0.298 -2.493 2.580
H 0.211 -2.270 -0.515
H 1.693 -2.627 0.484

Bond lengths, start to saddle to product (Å; atoms in order): C1–H11 1.08, 1.38, 2.21; N2–H11 2.16, 1.18, 1.01